Addition, calculated (gas phase, no zero-point energy; relative to separate molecules; closed-shell steps only; from a machine-learned potential)

barrier, reaction energy in eV
CC(S)(Cl)C=N.S=NC#CCCl | CC(S)(Cl)/C=[NH+]\C(=C=N[S-])CCl | 0.20 ± 0.09 | -1.40 ± 0.09
BrCC1=CC1.OC#CNO | ON=C=C(O)[C@H]1C[C@@H]1CBr | 0.44 ± 0.03 | -3.31 ± 0.03
CC(C)=CPO.CC1=C(CS)N1 | CC1=NC1(CS)C(C)(C)CPO | 0.48 ± 0.04 | -2.43 ± 0.04
BCC=S.C/C=C/C(C)C | B/C=C/SC(C)CC(C)C | 0.97 ± 0.03 | -1.29 ± 0.03
C/C(=C\Br)NO.C=CC(F)C=S | C/C(=N\O)[C@H](Br)CC[C@@H](F)C=S | 1.02 ± 0.04 | -1.86 ± 0.04
C/C=N\NCF.C=C[C@H]1C[C@@H]1Br | C[C@H]([C@H]1C[C@@H]1Br)[C@@H](C)/N=N/CF | 1.43 ± 0.04 | -0.81 ± 0.04
C=NCC#CC.OC1C=C1CCl | C=NC/C(=C\C)[C@H]1/C(=C/Cl)[C@H]1O | 1.48 ± 0.04 | -2.05 ± 0.04
C#CN(O)C=S.NC/C(S)=C/F | C=C(C(F)/C(S)=C\N)N(O)C=S | 1.52 ± 0.04 | -2.36 ± 0.04
CC1=NNN1Cl.SC1=C(Cl)CC1 | C[C@H]1N(Cl)NN1[C@@]1(S)CC=C1Cl | 2.01 ± 0.04 | -0.32 ± 0.04
C=C1SC(C)S1.N=C1OCNO1 | C[C@@H]1S[C@H](CN2COC(=N)O2)S1 | 3.51 ± 0.04 | -0.73 ± 0.04